Lowest calculated barriers found (gas phase, no zero-point energy; reactants and products apart; machine-learned potential)

**C#[N+][O-].N#Cc1ccccn1**
* c1ccc(-c2ncno2)nc1, barrier 15.0 ± 0.8 kcal/mol   ΔE = -55.8 ± 0.8 kcal/mol
* N#CC1=CC=CC2ON=CN12, barrier 17.0 ± 0.8 kcal/mol   ΔE = -13.0 ± 0.8 kcal/mol
* N#CC1=NC=C[C@@H]2ON=C[C@H]12, barrier 20.4 ± 0.8 kcal/mol   ΔE = -10.8 ± 0.8 kcal/mol
* N#C[C@@]12C=NO[C@@H]1C=CC=N2, barrier 24.3 ± 0.8 kcal/mol   ΔE = -8.8 ± 0.8 kcal/mol
* C#N.N#Cc1cccc[n+]1[O-], barrier 53.9 ± 0.8 kcal/mol   ΔE = -10.3 ± 0.8 kcal/mol
* N=C=C1N=CC=CC1C#[N+][O-], barrier 67.6 ± 0.8 kcal/mol   ΔE = 31.9 ± 0.8 kcal/mol

**C#[N+][O-].COCc1ccccn1**
* COCC1=CC=CC2ON=CN12, barrier 17.1 ± 0.9 kcal/mol   ΔE = -13.9 ± 0.9 kcal/mol
* COCC1=CC(C=[N+]=O)C=C[N-]1, barrier 28.2 ± 0.8 kcal/mol   ΔE = 27.7 ± 2.2 kcal/mol

**C#[N+][O-].CP(C)c1ccccn1**
* CP1(C)(c2ccccn2)C=NO1, barrier 10.8 ± 0.8 kcal/mol   ΔE = -22.0 ± 0.9 kcal/mol
* CP(C)C1=NC=C[C@@H]2C=NO[C@H]12, barrier 22.0 ± 0.8 kcal/mol   ΔE = -13.1 ± 0.8 kcal/mol
* CP(C)c1ccccn1.[C-]#[N+]O, barrier 29.5 ± 0.8 kcal/mol   ΔE = 14.7 ± 0.9 kcal/mol
* C#N.CP(C)(=O)c1ccccn1, barrier 40.0 ± 0.9 kcal/mol   ΔE = -86.0 ± 0.8 kcal/mol

**C#[N+][O-].CS(=O)(=O)c1ccccn1**
* CS(=O)(=O)C1=CC=CC2ON=CN12, barrier 17.3 ± 1.0 kcal/mol   ΔE = -13.0 ± 1.0 kcal/mol
* CS(=O)(=O)C1=NC=C[C@@H]2ON=C[C@H]12, barrier 18.2 ± 0.9 kcal/mol   ΔE = -13.6 ± 0.9 kcal/mol
* CS(=O)(=O)[C@@]12C=NO[C@@H]1C=CC=N2, barrier 19.4 ± 0.9 kcal/mol   ΔE = -14.3 ± 0.9 kcal/mol
* CS(=O)(O)=C1N=CC=CC1C#[N+][O-], barrier 53.0 ± 0.9 kcal/mol   ΔE = 42.3 ± 0.9 kcal/mol

**C#[N+][O-].Oc1ccccn1**
* OC1=N[C@@H]2C=NO[C@@H]2C=C1, barrier 20.4 ± 0.7 kcal/mol   ΔE = -16.2 ± 0.7 kcal/mol
* O/N=C\Oc1ccccn1, barrier 33.4 ± 0.7 kcal/mol   ΔE = -23.6 ± 0.7 kcal/mol
* [O-][N+]1=C[C@@H]2C=C[C@H]1N=C2O, barrier 37.6 ± 0.8 kcal/mol   ΔE = 2.5 ± 0.7 kcal/mol
* C#[N+][O-].O=c1cccc[nH]1, barrier 39.5 ± 0.7 kcal/mol   ΔE = 0.6 ± 0.7 kcal/mol
* [O-][N+]1=C[C@@]2(O)C=C[C@@H]1C=N2, barrier 41.1 ± 0.7 kcal/mol   ΔE = 13.0 ± 0.7 kcal/mol
* [O-][N+]#CC1C=CCC(O)=N1, barrier 41.6 ± 0.8 kcal/mol   ΔE = 4.5 ± 0.7 kcal/mol
* [O-][N+]#CC1(O)C=CCC=N1, barrier 47.4 ± 0.8 kcal/mol   ΔE = 17.7 ± 0.7 kcal/mol

**C#[N+][O-].O=C(O)c1ccccn1**
* O=C(O)C1=CC=CC2ON=CN12, barrier 19.7 ± 0.9 kcal/mol   ΔE = -11.4 ± 0.9 kcal/mol
* O=C(O)[C@@]12N=CC=C[C@@H]1C=NO2, barrier 24.4 ± 0.8 kcal/mol   ΔE = -6.7 ± 0.8 kcal/mol
* O=C(O)C1=C[C@@H]2C=NO[C@@H]2C=N1, barrier 26.2 ± 0.8 kcal/mol   ΔE = -6.3 ± 0.9 kcal/mol
* O=C(O)C1=N[C@@H]2C=C[C@H]1C=[N+]2[O-], barrier 40.3 ± 2.2 kcal/mol   ΔE = 8.8 ± 0.8 kcal/mol

**NC(=O)c1ccccn1.c1ccoc1**
* NC(=O)[C@@]12C=C[C@@H](C=N1)[C@@H]1OC=C[C@@H]12, barrier 34.0 ± 1.0 kcal/mol   ΔE = 10.0 ± 1.0 kcal/mol
* NC(=O)C1=N[C@@H]2C=C[C@H]1[C@@H]1C=CO[C@@H]12, barrier 35.7 ± 1.0 kcal/mol   ΔE = 8.8 ± 1.0 kcal/mol
* NC(=O)[C@@]12C=C[C@@H](C=N1)[C@@H]1C=CO[C@@H]12, barrier 36.5 ± 1.0 kcal/mol   ΔE = 12.8 ± 1.0 kcal/mol
* NC(=O)C1=NCC=CC1c1ccco1, barrier 54.1 ± 1.0 kcal/mol   ΔE = 7.8 ± 1.0 kcal/mol

**O=C(O)c1ccccn1.c1ccoc1**
* O=C(O)C1=N[C@@H]2C=C[C@H]1[C@@H]1C=CO[C@@H]12, barrier 39.5 ± 1.0 kcal/mol   ΔE = 12.9 ± 1.0 kcal/mol
* O=C(OC1C=COC1)c1ccccn1, barrier 43.0 ± 1.0 kcal/mol   ΔE = 5.5 ± 1.0 kcal/mol
* OC1=C2N=CC=C[C@@H]2[C@@H]2C=CO[C@@H]2O1, barrier 55.9 ± 1.1 kcal/mol   ΔE = 29.7 ± 1.0 kcal/mol